Reactions found by calculation (gas phase, no zero-point energy; reactants and products apart; closed-shell steps only)

CC(=O)[C:2]#[CH:1].c1cc[cH:4]c([NH2:3])c1>>CC(=O)/[CH:2]=[CH:1]/[CH:4]1C=CC=CC1=[NH:3]
broken N3–H5; formed C1–C4, C2–H5
energy change -56 ± 4 kJ/mol, activation energy 168 ± 4 kJ/mol

---

C(c1ccccc1)#[CH:1].c1ccc([NH2:2])cc1>>[C-](/c1ccccc1)=[CH:1]\[NH2+:2]c1ccccc1
formed C1–N2
energy change 144 ± 4 kJ/mol, activation energy 183 ± 4 kJ/mol

C(c1cccc[cH:2]1)#[CH:1].Nc1ccc[cH:3][cH:4]1>>NC1=CC=C[C@H:3]2[CH:1]=C=C3C=CC=C[C@@H:2]3[C@@H:4]12
formed C1–C3, C2–C4
energy change 164 ± 4 kJ/mol, activation energy 219 ± 4 kJ/mol

C(c1cccc[cH:2]1)#[CH:1].Nc1ccc[cH:3][cH:4]1>>NC1=CC=C[C@@H:3]2[C@@H:2]3C=CC=CC3=C=[CH:1][C@H:4]12
formed C1–C4, C2–C3
energy change 173 ± 4 kJ/mol, activation energy 221 ± 4 kJ/mol

---

CN(C)[C:2]#[CH:1].Nc1c[cH:3]cc[cH:4]1>>CN(C)[C:2]1=[CH:1][C@@H:4]2C=C[C@H:3]1C=C2N
formed C1–C4, C2–C3
energy change -40 ± 4 kJ/mol, activation energy 168 ± 4 kJ/mol

CN(C)[C:2]#[CH:1].N[c:3]1cc[cH:4]cc1>>CN(C)[C:2]1=[CH:1][C@@:3]2(N)C=C[C@@H:4]1C=C2
formed C1–C3, C2–C4
energy change -23 ± 4 kJ/mol, activation energy 169 ± 4 kJ/mol

CN(C)[C:2]#[CH:1].Nc1c[cH:4]cc[cH:3]1>>CN(C)[C:2]1=[CH:1][C@H:4]2C=C[C@@H:3]1C(N)=C2
formed C1–C4, C2–C3
energy change -39 ± 4 kJ/mol, activation energy 172 ± 4 kJ/mol

CN(C)C#[CH:1].c1ccc([NH2:2])cc1>>CN(C)[C][CH2:1][NH:2]c1ccccc1
broken N2–H3; formed C1–N2, C1–H3
energy change -22 ± 4 kJ/mol, activation energy 181 ± 4 kJ/mol

C#CN(C)[CH3:1].N[c:2]1cc[cH:3]cc1>>C#CN(C)[CH2:1][C:2]1(N)C=C[CH2:3]C=C1
broken C1–H4; formed C1–C2, H4–C3
energy change 57 ± 4 kJ/mol, activation energy 300 ± 4 kJ/mol

---

Nc1c[cH:3]cc[cH:4]1.O=C(O)C[C:2]#[CH:1]>>NC1=C[C@@H:3]2C=C[C@H:4]1[CH:1]=[C:2]2CC(=O)O
formed C1–C4, C2–C3
energy change -32 ± 4 kJ/mol, activation energy 159 ± 4 kJ/mol

O=C(O)CC#[CH:1].c1ccc([NH2:2])cc1>>O=C(O)C/[C-]=[CH:1]/[NH2+:2]c1ccccc1
formed C1–N2
energy change 140 ± 4 kJ/mol, activation energy 178 ± 4 kJ/mol

O=C(O)C[C:2]#[CH:1].c1cc[cH:4]c([NH2:3])c1>>O=C(O)C/[CH:2]=[CH:1]/[CH:4]1C=CC=CC1=[NH:3]
broken N3–H5; formed C1–C4, C2–H5
energy change -47 ± 4 kJ/mol, activation energy 183 ± 4 kJ/mol

---

C#[C:1]F.c1ccc([NH2:2])cc1>>[CH-]=[C:1](F)[NH2+:2]c1ccccc1
formed C1–N2
energy change 73 ± 3 kJ/mol, activation energy 99 ± 3 kJ/mol

F[C:1]#[CH:2].c1cc[cH:4]c([NH2:3])c1>>F[C:1](=[CH2:2])[CH:4]1C=CC=CC1=[NH:3]
broken N3–H5; formed C1–C4, C2–H5
energy change -119 ± 3 kJ/mol, activation energy 121 ± 3 kJ/mol

F[C:1]#[CH:2].Nc1c[cH:4]cc[cH:3]1>>NC1=C[C@@H:4]2C=C[C@H:3]1[CH:2]=[C:1]2F
formed C1–C4, C2–C3
energy change -87 ± 3 kJ/mol, activation energy 151 ± 3 kJ/mol

F[C:1]#[CH:2].N[c:3]1cc[cH:4]cc1>>N[C@@:3]12C=C[C@@H:4](C=C1)[CH:2]=[C:1]2F
formed C1–C3, C2–C4
energy change -63 ± 3 kJ/mol, activation energy 157 ± 3 kJ/mol

F[C:1]#[CH:2].c1cc[cH:4]c([NH2:3])c1>>F/[CH:1]=[CH:2]/[CH:4]1C=CC=CC1=[NH:3]
broken N3–H5; formed C1–H5, C2–C4
energy change -107 ± 3 kJ/mol, activation energy 182 ± 3 kJ/mol

---

C[Si:3](C)(C)[C:1]#[CH:2].c1ccc([NH2:4])cc1>>C[Si:3](C)(C)/[CH:2]=[CH:1]/[NH:4]c1ccccc1
broken C1–Si3, N4–H5; formed C1–N4, C1–H5, C2–Si3
energy change -120 ± 4 kJ/mol, activation energy 344 ± 9 kJ/mol

---

NC(=O)[C:2]#[CH:1].c1cc[cH:4]c([NH2:3])c1>>NC(=O)[C:2](=[CH2:1])[CH:4]1C=CC=CC1=[NH:3]
broken N3–H5; formed C1–H5, C2–C4
energy change -63 ± 4 kJ/mol, activation energy 164 ± 4 kJ/mol

C#C[C:1](N)=[O:2].c1cc[cH:4]c([NH2:3])c1>>C#C[C@@:1](N)([OH:2])[C@@H:4]1C=CC=CC1=[NH:3]
broken N3–H5; formed C1–C4, O2–H5
energy change 116 ± 4 kJ/mol, activation energy 176 ± 4 kJ/mol

NC(=O)[C:2]#[CH:1].c1cc[cH:4]c([NH2:3])c1>>NC(=O)/[CH:2]=[CH:1]/[CH:4]1C=CC=CC1=[NH:3]
broken N3–H5; formed C1–C4, C2–H5
energy change -59 ± 4 kJ/mol, activation energy 179 ± 4 kJ/mol

NC(C#[CH:1])=[O:2].N[c:3]1cccc[cH:4]1>>NC1=C=[CH:1][C@@:3]2(N)C=CC=C[C@H:4]2[O:2]1
formed C1–C3, O2–C4
energy change 175 ± 4 kJ/mol, activation energy 237 ± 4 kJ/mol

---

FC[C:1]#[CH:2].Nc1c[cH:3]cc[cH:4]1>>NC1=C[C@@H:3]2C=C[C@H:4]1[CH:2]=[C:1]2CF
formed C1–C3, C2–C4
energy change -36 ± 3 kJ/mol, activation energy 150 ± 3 kJ/mol

F[CH2:2]C#[CH:1].Nc1ccc[cH:3][cH:4]1>>NC1=CC=C[CH:3]([CH:1]=C=[CH:2]F)[CH2:4]1
broken C2–H5; formed C1–C3, H5–C4
energy change 30 ± 3 kJ/mol, activation energy 198 ± 3 kJ/mol

F[CH2:2]C#[CH:1].Nc1cc[cH:4][cH:3]c1>>NC1=C[CH2:3][CH:4]([CH:1]=C=[CH:2]F)C=C1
broken C2–H5; formed C1–C4, H5–C3
energy change 41 ± 3 kJ/mol, activation energy 206 ± 3 kJ/mol

FCC#[CH:1].N[c:2]1cc[cH:3]cc1>>N[C:2]1([C:1]#CCF)C=C[CH2:3]C=C1
broken C1–H4; formed C1–C2, H4–C3
energy change 59 ± 3 kJ/mol, activation energy 243 ± 3 kJ/mol

---

[BH3:3].c1cc([C:2]#[CH:1])ccn1>>c1cc([C:2](=[CH2:1])[BH2:3])ccn1
broken B3–H4; formed C1–H4, C2–B3
energy change -211 ± 3 kJ/mol, activation energy 131 ± 3 kJ/mol

---

C#C[B:1](O)[OH:2].F[B:3](F)[F:4]>>C#C[B:1](O)[F:4].F[B:3](F)[OH:2]
broken B1–O2, B3–F4; formed B1–F4, O2–B3
energy change 35 ± 3 kJ/mol, activation energy 44 ± 3 kJ/mol

C#CB(O)[OH:1].F[B:2](F)[F:3]>>C#CB(O)[O:1][B:2](F)F.[FH:3]
broken O1–H4, B2–F3; formed O1–B2, H4–F3
energy change 30 ± 3 kJ/mol, activation energy 89 ± 3 kJ/mol

C#[C:1][B:2](O)O.F[B:3](F)[F:4]>>C#[C:1][B:3](F)F.O[B:2](O)[F:4]
broken C1–B2, B3–F4; formed C1–B3, B2–F4
energy change 7 ± 3 kJ/mol, activation energy 123 ± 3 kJ/mol

F[B:3](F)[F:4].OB(O)[C:2]#[CH:1]>>OB(O)/[C:2](=[CH:1]/[B:3](F)F)[F:4]
broken B3–F4; formed C1–B3, C2–F4
energy change 38 ± 3 kJ/mol, activation energy 149 ± 3 kJ/mol

F[B:3](F)[F:4].OB(O)[C:1]#[CH:2]>>OB(O)/[C:1](=[CH:2]/[F:4])[B:3](F)F
broken B3–F4; formed C1–B3, C2–F4
energy change 15 ± 3 kJ/mol, activation energy 166 ± 3 kJ/mol

F[B:2](F)[F:3].OB(O)C#[CH:1]>>OB(O)C#[C:1][B:2](F)F.[FH:3]
broken C1–H4, B2–F3; formed C1–B2, H4–F3
energy change 102 ± 3 kJ/mol, activation energy 212 ± 3 kJ/mol

---

C1CC1[C:1]#[CH:2].F[B:3](F)[F:4]>>F[B:3](F)/[CH:2]=[C:1](/C1CC1)[F:4]
broken B3–F4; formed C1–F4, C2–B3
energy change -3 ± 3 kJ/mol, activation energy 117 ± 3 kJ/mol

C1CC1[C:1]#[CH:2].F[B:3](F)[F:4]>>F[B:3](F)/[C:1](C1CC1)=[CH:2]\[F:4]
broken B3–F4; formed C1–B3, C2–F4
energy change 22 ± 3 kJ/mol, activation energy 158 ± 3 kJ/mol

C#C[CH:1]1[CH2:2][CH2:3]1.F[B:4](F)[F:5]>>C#C[CH:1]=[CH2:2].F[B:4](F)[CH2:3][F:5]
broken C1–C3, C2–C3, B4–F5; formed C3–B4, C3–F5
energy change 174 ± 3 kJ/mol, activation energy 270 ± 3 kJ/mol

---

FC[C:2]#[CH:1].F[B:3](F)[F:4]>>FC/[C:2](=[CH:1]/[B:3](F)F)[F:4]
broken B3–F4; formed C1–B3, C2–F4
energy change -7 ± 2 kJ/mol, activation energy 140 ± 2 kJ/mol

FC[C:2]#[CH:1].F[B:3](F)[F:4]>>FC/[C:2](=[CH:1]/[F:4])[B:3](F)F
broken B3–F4; formed C1–F4, C2–B3
energy change 7 ± 2 kJ/mol, activation energy 145 ± 2 kJ/mol

FCC#[CH:1].F[B:2](F)[F:3]>>FCC#[C:1][B:2](F)F.[FH:3]
broken C1–H4, B2–F3; formed C1–B2, H4–F3
energy change 100 ± 2 kJ/mol, activation energy 202 ± 2 kJ/mol